Calculated start, saddle point and product (gas phase, electronic energies; from a machine-learned potential, ±3 kJ/mol)

C=C=CC(C)(CC)NC → C#CC.CC/C(C)=N/C

24
reactant, positions in Å
C -2.73 -0.65 -1.25
C -1.73 0.14 -0.97
C -0.72 0.90 -0.64
C 0.45 0.45 0.23
C 0.80 1.59 1.19
C 1.67 0.20 -0.68
C 1.54 -0.99 -1.61
N 0.19 -0.77 0.98
C -0.82 -0.67 2.03
H -2.69 -1.30 -2.12
H -3.62 -0.68 -0.64
H -0.67 1.91 -1.04
H 1.12 2.46 0.63
H 1.61 1.27 1.85
H -0.06 1.88 1.80
H 1.85 1.11 -1.26
H 2.54 0.06 -0.03
H 2.40 -1.05 -2.27
H 0.65 -0.91 -2.23
H 1.49 -1.92 -1.05
H -0.10 -1.49 0.32
H -1.07 -1.67 2.36
H -1.74 -0.17 1.71
H -0.41 -0.13 2.88

24
transition state, 198 kJ/mol above the reactant
C -2.00 -1.00 -0.93
C -1.67 0.32 -1.17
C -0.96 1.32 -0.99
C 0.56 0.34 0.37
C 0.74 1.56 1.24
C 1.63 0.14 -0.68
C 1.41 -1.03 -1.62
N -0.05 -0.74 0.82
C -0.88 -0.59 2.01
H -1.84 -1.71 -1.73
H -2.89 -1.19 -0.34
H -0.75 2.35 -1.21
H 1.14 2.38 0.66
H 1.45 1.32 2.04
H -0.19 1.88 1.71
H 1.76 1.07 -1.24
H 2.57 -0.02 -0.12
H 2.27 -1.15 -2.27
H 0.53 -0.85 -2.25
H 1.26 -1.95 -1.07
H -0.86 -1.14 -0.04
H -1.37 -1.54 2.21
H -1.65 0.18 1.89
H -0.27 -0.34 2.87

24
product, +43 kJ/mol relative to the reactant
C -2.33 -0.59 -1.28
C -1.87 0.80 -1.31
C -1.48 1.94 -1.32
C 0.89 0.08 0.63
C 0.95 1.39 1.36
C 1.79 -0.06 -0.57
C 1.70 -1.39 -1.28
N 0.14 -0.89 0.96
C -0.73 -0.70 2.11
H -2.40 -0.98 -2.29
H -3.31 -0.65 -0.82
H -1.15 2.94 -1.35
H 1.60 2.10 0.85
H 1.34 1.25 2.37
H -0.04 1.83 1.44
H 1.54 0.76 -1.25
H 2.82 0.14 -0.24
H 2.40 -1.42 -2.12
H 0.70 -1.55 -1.67
H 1.93 -2.21 -0.61
H -1.63 -1.20 -0.71
H -1.22 -1.65 2.35
H -1.50 0.04 1.90
H -0.19 -0.37 3.00

Bond lengths, start to saddle to product (Å; atoms in order): C3–C4 1.53, 2.27, 3.59; N8–H21 1.01, 1.24, 2.46; C1–H21 3.17, 1.45, 1.09